Lowest calculated barriers found (gas phase, no zero-point energy; reactants and products apart; machine-learned potential)

product, barrier, reaction energy (kcal/mol)

# C[BH-]1CN(C)C(C)=[N+]1N
C/N=C(\C)N(N)B(C)C	54.7 ± 0.6	-6.3 ± 0.6
C[BH-]1C=[N+](C)C(C)N1N	90.5 ± 0.6	24.9 ± 0.7

# CSCC(C)(O)C1[BH2-][NH+]1O
CSCC(C)(O)/C=[NH+]\[BH2-]O	31.3 ± 0.7	-62.2 ± 0.7

# C/C(C=N)=N\S.O=C(O)c1conn1
C/C(=N\S)[C@@H]1N[C@H]2ON=NC2=C(O)O1	25.1 ± 1.0	17.7 ± 1.0
C/C(C=N)=N\SC1ONN=C1C(=O)O	46.0 ± 1.0	6.7 ± 1.0
N=C/C(CC1ON=NC1=C(O)O)=N/S	60.9 ± 1.0	9.7 ± 1.0

# NC(=O)N1CN1
C=[NH+]/N=C(/N)[O-]	43.8 ± 0.4	-10.4 ± 0.5
C=[NH+]/N=C(\N)[O-]	44.7 ± 0.5	3.7 ± 0.4
N=C([O-])[NH+]1CN1	45.8 ± 0.4	23.9 ± 0.4
N=C(O)N1CN1	50.1 ± 0.4	14.6 ± 0.4

# CCNC(=N)N
CCN=C(N)N	45.2 ± 0.4	0.4 ± 0.4
CC[NH2+]C(=N)[NH-]	48.9 ± 0.4	32.1 ± 0.4
CC/N=C(\[NH-])[NH3+]	50.4 ± 0.4	36.0 ± 0.4
C=C.N=C(N)N	60.0 ± 0.4	20.9 ± 0.4

# N[C@@H]1O[C@]1(N)S
N=CC(N)=O.S	16.2 ± 0.4	-16.8 ± 0.4
NC(=S)C(N)O	19.6 ± 0.4	-29.4 ± 0.4
NC(=O)C(N)S	22.7 ± 0.5	-31.6 ± 0.4
N=C(S)C(N)O	22.8 ± 0.4	-17.7 ± 0.4
N[C@@H]1O[C@]1([NH3+])[S-]	33.6 ± 0.4	21.1 ± 0.4